Loss of ethylene: 6 computed examples (electronic energies, gas phase; products apart; closed-shell steps only; from a machine-learned potential, ±2 kJ/mol)

(reaction energy; kJ/mol)
BSC(F)=C=C(N=O)SCC>>BS/C(F)=C\C(=S)N=O.C=C  +32
CCOC(=O)NC>>C=C.CNC(=O)O  +73
CCCC#CC(N)CC>>C=C.C=C=CC(N)CC  +116
C/C=C(\CC)N(C)CC>>C/C=C(\CC)NC.C=C  +80
CCCN(CC)[SiH2]C>>C=C.CCCN[SiH2]C  +81
CCN(N)SN>>C=C.NNSN  +86